Isomers by computed energy, kcal/mol (electronic energies, gas phase; best shapes found; ±0.7 kcal/mol)

C=CC(OC)C(=O)F < C=CO/C(F)=C\OC < C=[C-]/[O+]=C(/F)COC
0.0, 34.1, 93.7

O=C1NCC2=C1COC2 < C=C(C=O)/C(C=O)=C\N < Oc1[nH]cc2c1COC2 < N=CC1=C(C=O)COC1 < N/C=C1/COCC1=C=O < N=C[C@@]12COC[C@@H]1C2=O < N=CC1=C([C]O)COC1
0.0, 9.8, 12.6, 23.8, 28.4, 43.8, 72.2